Isomers by computed energy, kJ/mol (gas phase, electronic energies; best shapes found)

O=C1CCC=COC1  0
C#CCCC(=O)CO  86 ± 2
C=C1CC1C(=O)CO  100 ± 2
C#CCC/C(O)=C\O  139 ± 2
C=C=COC(=C)CO  189 ± 2
OCC1CC=C=CO1  209 ± 2
OCC1(O)C=C=CC1  273 ± 8

N=NC/C(O)=C/S  0
NN1CC1(O)C=S  65 ± 2
[NH2+]=NC/C(O)=C\[S-]  76 ± 2